Lowest calculated barriers found (gas phase, no zero-point energy; relative to separate molecules; from a machine-learned potential, ±3 kJ/mol)

**CO[SiH2]Cl.c1ccncc1**
- CO[Si@H](Cl)[C@H]1C=CCN=C1: Ea = 170 kJ/mol, ΔE -2 kJ/mol  (addition)
- CO[Si@H](Cl)[C@H]1C=CCC=N1: Ea = 179 kJ/mol, ΔE -1 kJ/mol  (addition)
- CO[SiH](Cl)N1C=CC=CC1: Ea = 184 kJ/mol, ΔE -62 kJ/mol  (addition)
- CO[SiH](Cl)N1C=CCC=C1: Ea = 201 kJ/mol, ΔE -73 kJ/mol  (addition)
- Cl[SiH2]OCC1C=CCN=C1: Ea = 301 kJ/mol, ΔE 37 kJ/mol  (addition)